Calculated relative energies of isomers, kcal/mol (gas phase, electronic energies; best shapes found; ±0.6 kcal/mol)

isomer,energy
[O-][N+]1=CC=COCO1,0.0
O=[N+]([O-])/C=C\C1CO1,10.8
[O-]/[N+](O)=C/C=C1\CO1,24.4